Isomers by computed energy, kJ/mol (gas phase, no zero-point energy; best shapes found)

CS(=O)(=O)OCCCC#N  0
CS(=O)(=O)/N=C1/CCCO1  10 ± 3
CS(=O)(=O)OCCC=C=N  111 ± 3
C=S(=O)(O)OCCCC#N  208 ± 3

O=C1CCP1  0
[O-][PH+]=C1CC1  87 ± 2
CCC1=PO1  114 ± 1
C1CC12OP2  119 ± 1

CC(OS(C)(=O)=O)C(N)=O  0
CC(OS(C)(=O)=O)C(=N)O  57 ± 3
C/C(OS(C)(=O)=O)=C(/N)O  103 ± 3
CC1OS(C)(=O)(O)NC1=O  181 ± 3
C=S(=O)(O)OC(C)C(N)=O  194 ± 3
C=S1(=O)OC(C)C(N)(O)O1  239 ± 3

CC(C)(C)CCOS(C)(=O)=O  0
C=S(=O)(O)OCCC(C)(C)C  205 ± 3
CC(C)(C)CC1OS1(C)(=O)O  258 ± 3

O=CO/C=C\C(O)C(=O)CF  0
O=CO[C@H]1C[C@@H](C(=O)CF)O1  21 ± 3
O=CO[C@H]1C[C@@H](/C(O)=C\F)O1  55 ± 3
O=COC1C/C(=C(\O)CF)O1  56 ± 3

CC(OS(C)(=O)=O)C1CCC1  0
CC1OS(C)(=O)(O)C2CCC12  183 ± 3
C=S(=O)(O)OC(C)C1CCC1  203 ± 3

CC1=C(F)C[C@H](O)[C@H]1C  0
CC[C@]1(C)C(=O)C[C@@H]1F  29 ± 3
C/C=C(/C)C(F)CC=O  42 ± 3
C=C[C@]1(C)OCC[C@@H]1F  47 ± 3
C/C=C(/C)C(F)/C=C\O  68 ± 3
C=COC(C)/C(C)=C\F  112 ± 3

CCOC(=C=CCl)CCC=O  0
C=CO/C(=C/Cl)C(=C)OCC  29 ± 3
C=C1O/C(=C/Cl)C1(C)OCC  31 ± 3
C=COC1=C(OCC)CC1Cl  32 ± 3

CCNCC(O)=S  0
CCOC(=S)CN  10 ± 2
CCO/C(S)=C\N  61 ± 2
NCC1(S)CCO1  86 ± 2
CCOC1(S)CN1  124 ± 2

C=C(S)C#CBr  0
BrC#CC1CS1  0
BrC1=C=CCS1  65 ± 2
Br[C]C1=CCS1  139 ± 9